Loss of formic acid, calculated (gas phase, no zero-point energy; products apart; closed-shell steps only; from a machine-learned potential, ±3 kJ/mol)

reaction energy in kJ/mol
OC(O)C1C=C(Br)OC1 → BrC1=CCCO1.O=CO: 12
CNC#C/C(C)=N/C(O)O → CNC#CC(C)=N.O=CO: -6
C/C=C/C(F)(F)OCO → CCC=C(F)F.O=CO: 28
C[C@@H](O)[C@H](CN)OC=O → C/C(O)=C/CN.O=CO: 29
CC[C@@H](C)[C@H](C)OCO → CCC(C)CC.O=CO: -37
C[C@@H](O)[C@H](CN)OC=O → CC(O)/C=C\N.O=CO: 46